Computed reactions, easiest found (gas phase, no zero-point energy; reactants and products apart; closed-shell steps only; from a machine-learned potential)

NC(=O)[C@H]1C=CCC[C@H]1C(F)F

| product | barrier (kcal/mol) | reaction energy (kcal/mol) | kind |
|---|---|---|---|
| N=C(O)[C@H]1C=CCC[C@H]1C(F)F | 48.4 ± 0.8 | 14.6 ± 0.8 | [1,3] hydrogen shift |
| N[C@@]1(O)[C@@H]2[C@H](C(F)F)CC=C[C@@H]21 | 55.1 ± 0.8 | 34.2 ± 0.8 |  |
| FC(F)C1C=CCCC1.N=C=O | 61.3 ± 0.8 | 16.3 ± 0.8 | loss of isocyanic acid |
| N/C(O)=C/C=C\CCC=C(F)F | 83.8 ± 0.8 | 46.2 ± 0.8 |  |
| FC(F)C1CC=CCC1.N=C=O | 86.5 ± 0.8 | 16.0 ± 0.8 | loss of isocyanic acid |

---

[O-]C1=C(O)C[NH+]=C1F

| product | barrier (kcal/mol) | reaction energy (kcal/mol) | kind |
|---|---|---|---|
| C=C(O)C(=O)C(=N)F | 26.6 ± 0.6 | -15.8 ± 0.6 | ring opening |
| O=C1[C@H](F)N2C[C@@]12O | 60.9 ± 0.6 | 15.3 ± 0.6 |  |
| F.[C-]#[N+]CC(O)=C=O | 81.2 ± 0.6 | 25.5 ± 0.6 | loss of hydrogen fluoride |

---

C#CC(=C)[C@H](F)[Si@H](O)S

| product | barrier (kcal/mol) | reaction energy (kcal/mol) | kind |
|---|---|---|---|
| C#C/C(C)=C/F.O[SiH]=S | 25.8 ± 0.6 | 14.9 ± 0.6 |  |
| C#C/C(C)=C\F.O[SiH]=S | 26.6 ± 0.6 | 15.7 ± 0.6 |  |
| C#C/C(C)=C\F.O=[SiH]S | 42.8 ± 0.7 | 43.0 ± 0.6 |  |

---

CC1=CC1[SiH3].CSC(C)(C)C

| product | barrier (kcal/mol) | reaction energy (kcal/mol) | kind |
|---|---|---|---|
| C.CC1=CC1[SiH2]SC(C)(C)C | 86.9 ± 2.1 | -28.3 ± 0.8 |  |

---

CN1NS/C(=C(\F)Cl)C2=C1C2

| product | barrier (kcal/mol) | reaction energy (kcal/mol) | kind |
|---|---|---|---|
| C/N=C1\CC1=C=C(F)Cl.N=S | 39.2 ± 0.8 | 39.8 ± 2.1 | retro-[4+2] cycloaddition |
| CN1NSC(C(F)Cl)=C2C=C21 | 58.7 ± 1.0 | 4.9 ± 0.8 | [1,5] hydrogen shift |

---

C=CC(C)(C=O)N(C)SC

| product | barrier (kcal/mol) | reaction energy (kcal/mol) | kind |
|---|---|---|---|
| C=CC(C)(C=O)NC.C=S | 52.5 ± 0.7 | 16.2 ± 0.7 |  |
| C=C/C(C)=N\C.CS.[C-]#[O+] | 57.6 ± 0.7 | 2.6 ± 0.7 |  |
| CSN(C)/C(C)=C/CC=O | 60.3 ± 0.7 | -6.1 ± 0.7 | [1,3] shift of a group |